Calculated reactions, lowest barriers found (gas phase, electronic energies; relative to separate molecules; products apart, ions in contact; closed-shell steps only)

Start: C/N=C/[C@H]1CC[C@H](C)C1
→ C=C(C)CC/C=C\NC: activation energy 2.76 ± 0.03 eV; ΔE = 0.87 ± 0.03 eV
→ CC1CCC=CN(C)C1: activation energy 3.46 ± 0.09 eV; ΔE = 0.31 ± 0.03 eV
→ CN[C@H]1[C@H]2C[C@@H]1[C@H](C)C2: activation energy 5.18 ± 0.03 eV; ΔE = 0.78 ± 0.03 eV

Start: C[C@H]1C[C@@](C)(F)C[C@@H]2C[C@H]21
→ C[C@@H]1CC=CC[C@](C)(F)C1: activation energy 1.92 ± 0.03 eV; ΔE = -1.43 ± 0.03 eV

Start: CC1=C(F)[C@H](Br)[C@H](C)C1
→ Br.CC1=CC(C)C=C1F: activation energy 1.53 ± 0.03 eV; ΔE = 0.81 ± 0.03 eV
→ CC1=C=C(Br)C(C)C1.F: activation energy 4.81 ± 0.03 eV; ΔE = 3.11 ± 0.03 eV

Start: NC1(CBr)CCCO1
→ N=C(CBr)CCCO: activation energy 2.30 ± 0.02 eV; ΔE = 0.42 ± 0.02 eV
→ [Br-].[NH2+]=C1CCCCO1: activation energy 2.35 ± 0.02 eV; ΔE = -0.21 ± 0.03 eV
→ N/C(=C\Br)CCCO: activation energy 2.41 ± 0.02 eV; ΔE = 0.44 ± 0.02 eV
→ [NH3+]C1([CH-]Br)CCCO1: activation energy 2.98 ± 0.02 eV; ΔE = 2.78 ± 0.02 eV
→ BrCC1=CCCO1.N: activation energy 3.06 ± 0.02 eV; ΔE = 0.83 ± 0.02 eV
→ NCCCC(=O)CBr: activation energy 3.19 ± 0.02 eV; ΔE = 0.18 ± 0.02 eV
→ CBr.N=C1CCCO1: activation energy 3.31 ± 0.02 eV; ΔE = 0.52 ± 0.02 eV
→ C=CCC(N)(O)CBr: activation energy 3.69 ± 0.02 eV; ΔE = 0.41 ± 0.02 eV
→ CCCOC(=N)CBr: activation energy 4.29 ± 0.02 eV; ΔE = 0.22 ± 0.02 eV

Start: COC(C(=O)C(C)N)=C(C)C
→ C=CN.COC(=C=O)C(C)C: activation energy 3.03 ± 0.03 eV; ΔE = 1.68 ± 0.03 eV

Start: C=C(C)[Si](C)(C)O
→ C=CC.C[Si](C)=O: activation energy 2.72 ± 0.02 eV; ΔE = 1.81 ± 0.02 eV
→ C.C=C(C)[Si](C)=O: activation energy 2.84 ± 0.02 eV; ΔE = 1.65 ± 0.02 eV
→ CC1(C)O[Si]1(C)C: activation energy 2.98 ± 0.02 eV; ΔE = 1.15 ± 0.02 eV
→ C=C(C)[Si](=C)C.O: activation energy 3.34 ± 0.02 eV; ΔE = 3.36 ± 0.02 eV
→ C=CC.C=[Si](C)O: activation energy 3.86 ± 0.02 eV; ΔE = 2.38 ± 0.02 eV

Start: C#COC=C.O=C1CC=CN1
→ C=CO/C=C/C1C=CC(=O)N1: activation energy 1.55 ± 0.03 eV; ΔE = -2.12 ± 0.04 eV

Start: C#CC[C@@H]1CC[C@@H](P(C)C)CC1
→ C=C=C.CP(C)C1CC=CCC1: activation energy 2.80 ± 0.04 eV; ΔE = 1.06 ± 0.04 eV